Isomers, calculated energies in kcal/mol (gas phase, electronic energies; best shapes found)

C[S+]=C(C)C  0.0
CC1C[S+]1C  5.4 ± 0.3
CCC(C)=[SH+]  7.2 ± 0.3
CC/C=[S+]/C  9.1 ± 0.3

NC(=O)CC=O  0.0
NC(=O)C1CO1  21.9 ± 0.4
N=C(O)C1CO1  34.6 ± 0.4
N=C1OC1CO  49.5 ± 0.4
N/C(O)=C1/CO1  61.5 ± 0.4

N#CC1COC1=O  0.0
CC(=O)C(=O)C#N  4.4 ± 0.5
N#CC1=COCO1  20.5 ± 0.5
N#CC(=O)C1CO1  30.4 ± 0.5
N#C/C(O)=C1/CO1  45.8 ± 0.5

C[Si]1(N)CCSC1=S  0.0
C[Si@]1(N)C[C@H]2S[C@]21S  21.2 ± 0.6
C[Si@]1(N)C[C@@H](S)C1=S  25.3 ± 0.6
C[Si@H](N)C[C@H]1SC1=S  29.5 ± 0.6

O=C1CNC2(OCCN2O)O1  0.0
O=C1CNC2(O)OCCN2O1  1.2 ± 0.8
O=C1CN=C(N(O)CCO)O1  5.1 ± 0.8
O[C@]12CN[C@@]3(OCCN3O1)O2  15.2 ± 0.8
O=C1CNC2(OCC[NH+]2[O-])O1  16.0 ± 0.8
O=C=CNC1(O)OCCN1O  32.6 ± 0.8

C=C1CCS[SiH](O)O1  0.0
C=C(CC)O[Si](O)=S  4.6 ± 0.6
C=CC(=C)O[SiH](O)S  13.4 ± 0.6
C=CCCS[Si](=O)O  16.8 ± 0.6
C=C=CCS[SiH](O)O  24.2 ± 0.6
C=C(CC=S)O[SiH2]O  42.7 ± 0.6

NC=C=C=C(CN)C1CS1  0.0
NC=C=C=C(/C=C/S)CN  1.0 ± 0.7
NCC1=C[C@H](S)[C@H](N)C#C1  22.2 ± 0.7

C=C1CN(C)C(=O)N1  0.0
C=NC1(O)CC(=C)N1  46.7 ± 0.6
C=C1C/C(=[N+](\C)[O-])N1  84.4 ± 0.6
C=C1CC2(N1)ON2C  89.0 ± 0.6

CC#CC(=O)NC  0.0
C=NC(O)C#CC  27.8 ± 0.5
CC#C/C=[N+](\C)[O-]  53.6 ± 0.5
CC1=C=CN(C)O1  62.0 ± 0.5
CC#CC1ON1C  68.4 ± 0.5
C=C=C=CN(C)O  71.1 ± 0.5

CC1=NCC(C)(C)CC1Cl  0.0
CC1=NCC(C)(C)C1CCl  0.8 ± 0.7
CC1=C(CCl)C(C)(C)CN1  4.7 ± 0.7
CC1(C)C=CC(C)(Cl)NC1  5.0 ± 0.7
C=C1NCC(C)(C)CC1Cl  5.5 ± 0.7
C=C1NCC(C)(C)C1CCl  8.9 ± 0.7
CC1(C)CN[C@]2(C)[C@H]1[C@H]2Cl  18.7 ± 0.7
C=C1[C@H](Cl)[C@H]1C(C)(C)CN  45.2 ± 0.7